Dissociation, calculated (electronic energies, gas phase; products in contact; closed-shell steps only)

(barrier, reaction energy; kcal/mol)
- N#CCC([O-])C#N → N#CCC=O.[C-]#N: 7 ± 1, +5 ± 1
- CC[C@@]1(Cl)C[C@@H]1SCO → C=[OH+].CC[C@@]1(Cl)C[C@@H]1[S-]: 71 ± 2, +70 ± 2
- C/N=C(/Br)SC → C[N+]#CBr.C[S-]: 71 ± 2, +69 ± 2
- C=C/C=N/N(C)S → C=CC=[N+]=NC.[SH-]: 45 ± 2, +44 ± 2
- C=C(SC)C(N)(N)Br → C=C(SC)C(N)=[NH2+].[Br-]: 5 ± 1, -17 ± 1
- N#CN(N=S)C(O)O → N#C/N=N/[S-].OC=[OH+]: 17 ± 1, +11 ± 1